Easiest computed reactions found for O=C=NCC1CO1, by partner (electronic energies, gas phase; relative to separate molecules)

formic acid: O=COC(=O)NCC1CO1, barrier 10.9 ± 0.7 kcal/mol, ΔE -13.0 ± 0.7 kcal/mol
ozone: O=C=N[C@@H](OOO)[C@H]1CO1, barrier 23.0 ± 2.1 kcal/mol, ΔE -46.4 ± 0.7 kcal/mol
hydroxylamine: ON/C(O)=N\CC1CO1, barrier 33.6 ± 0.6 kcal/mol, ΔE -6.6 ± 0.6 kcal/mol
hydrogen sulfide: O=C(S)NCC1CO1, barrier 35.1 ± 0.6 kcal/mol, ΔE -17.4 ± 0.6 kcal/mol
silane: [SiH3]O/C=N/CC1CO1, barrier 38.4 ± 0.6 kcal/mol, ΔE -30.1 ± 0.6 kcal/mol
ethanol: CCO/C(O)=N\CC1CO1, barrier 39.2 ± 0.7 kcal/mol, ΔE -5.6 ± 0.7 kcal/mol